Calculated reaction energies (electronic energies, gas phase; reactants and products apart; closed-shell steps only; from a machine-learned potential, ±0.7 kcal/mol)

C/N=C(\S)C(O)/C=C/OC
- C/N=C1\S[C@H](OC)C[C@H]1O: ΔE = -19.2 kcal/mol
- C/N=C(\S)C=O.C=COC: ΔE = 15.6 kcal/mol
- CN/C(S)=C(O)\C=C\OC: ΔE = 5.6 kcal/mol  ([1,3] hydrogen shift)

CC#CSCC.NC#CCNS
- C=C=C(SCC)/C(N)=C/CNS: ΔE = -43.7 kcal/mol  (addition)

C=C(SN)N(C)N
- C=NC(=C)SN.N: ΔE = -7.9 kcal/mol  (loss of ammonia)